Dissociation, calculated reaction energy and barrier (electronic energies, gas phase; products in contact; closed-shell steps only; machine-learned potential)

reaction energy, barrier in kcal/mol
CS[SiH2]NC#CN(N)Cl | CS[SiH2]NC#CN=[NH2+].[Cl-] | -18 ± 1 | 5 ± 1
C=CNC(C)(N)Cl | C=CNC(C)=[NH2+].[Cl-] | -5 ± 1 | 7 ± 1
CC/C(=C\C(N)Br)CCO | CC/C(=C\C=[NH2+])CCO.[Br-] | 9 ± 1 | 16 ± 1
CCSC(CC(N)Br)=C(C)C | CCSC(CC=[NH2+])=C(C)C.[Br-] | 10 ± 1 | 21 ± 1
CC1C[SiH2]N(SN)S1 | CC1C[SiH2]N=[S+]1.N[S-] | 33 ± 2 | 38 ± 2
CC(S)(N=O)PO | CC(N=O)=[PH]=[OH+].[SH-] | 43 ± 2 | 45 ± 2
Br[C@@]12CCS[C@@H](CO1)O2 | C1CC2=[O+]C(CO2)S1.[Br-] | 60 ± 1 | 62 ± 1